Lowest calculated barriers found (electronic energies, gas phase; relative to separate molecules; closed-shell steps only)

reactant: C=CC1(NO)N=C1N=C
product: C=C/C(=N\O)C(=N)N=C
barrier: 0.97 ± 0.09 eV
reaction energy: -1.52 ± 0.03 eV

reactant: C=CC1(NO)N=C1N=C
product: ONC1=CCCN=C=N1
barrier: 1.24 ± 0.04 eV
reaction energy: -1.14 ± 0.03 eV

reactant: C/N=C/C(C)C#N
product: CN/C=C(\C)C#N
barrier: 2.65 ± 0.02 eV
reaction energy: -0.08 ± 0.02 eV

reactant: CN1SN1C.N#CCN=C=O
product: CN1SO/C(=N/CC#N)N1C
barrier: 1.94 ± 0.09 eV
reaction energy: -0.59 ± 0.03 eV